Loss of hydrogen chloride: 10 computed examples (electronic energies, gas phase; products apart; closed-shell steps only; from a machine-learned potential, ±0.03 eV)

reaction energy in eV
- NC(O)(Cl)C1(N=O)CC1 → Cl.N=C(O)C1(N=O)CC1: 0.30
- C=NC(=C)C(C)(N)Cl → C=NC(=C)C(C)=N.Cl: 0.54
- C[C@]1(Br)CN[C@H]1Cl → CC1(Br)C=NC1.Cl: 0.70
- CO[C@H](C)[C@@H](O)Cl → COC(C)C=O.Cl: 0.57
- CO/C(CS)=N/CCl → C=N/C(=C/S)OC.Cl: 1.10
- CC[C@](F)(Cl)[C@@H](O)SC → CC/C(F)=C(/O)SC.Cl: 0.75
- CNC[C@H](Cl)[C@@H](C)PC → CNC/C=C(/C)PC.Cl: 0.80
- C=C(OC)OC(Cl)CO → C=C(OC)O/C=C/O.Cl: 1.02
- C/N=C1/C[C@H](N=O)[C@@H]1Cl → C=NC1=CC(N=O)C1.Cl: 0.77
- CO/C(C)=N\CCCl → C=C/N=C(/C)OC.Cl: 0.68